Calculated reactions (electronic energies, gas phase; from a machine-learned potential)

C[Si:2](N)(C(F)=[C:3]=O)[CH3:1]>>C/[Si:2](N)=C(/F)[C:3](=O)[CH3:1]
broken C1–Si2; formed C1–C3
barrier 40.8 ± 0.6 kcal/mol

C[Si:1](C)(N)[C:2](F)=C=[O:3]>>C[Si:1](C)(N)[O:3]C#[C:2]F
broken Si1–C2; formed Si1–O3
barrier 50.8 ± 0.6 kcal/mol

C[Si:1](N)([CH3:2])[C:3](=C=O)[F:4]>>C[Si:1](N)([C:3](=C=O)[CH3:2])[F:4]
broken Si1–C2, C3–F4; formed Si1–F4, C2–C3
barrier 63.4 ± 2.1 kcal/mol

C[Si](N)([CH3:1])[C:2](F)=[C:3]=O>>C[Si@@]1(N)[CH2:1][C:3](=O)[C@H:2]1F
broken C1–H4; formed C1–C3, C2–H4
barrier 66.0 ± 0.6 kcal/mol

C[Si](C)([NH2:1])[C:2](F)=[C:3]=O>>C[Si]1(C)[NH:1][C:3](=O)[CH:2]1F
broken N1–H4; formed N1–C3, C2–H4
barrier 66.1 ± 0.6 kcal/mol

CC[C:1](CC)(N=[NH:3])[NH2:2]>>CC[C:1](CC)=[N+]=[N-:3].[NH3:2]
broken C1–N2, N3–H4; formed N2–H4
barrier 54.4 ± 0.7 kcal/mol

CC[C:1](N)(N=[NH:4])[CH2:2][CH3:3]>>CC/[C:1](N)=N/[NH2:4].[CH2:2]=[CH2:3]
broken C1–C2, C3–H5; formed N4–H5
barrier 58.2 ± 0.6 kcal/mol

CC[C:1](N)([CH2:2]C)[N:3]=N>>CC/[C:1](N)=[CH:2]\C.N=[NH:3]
broken C1–N3, C2–H4; formed N3–H4
barrier 61.5 ± 0.6 kcal/mol

CC1=C[C@H:1](CCl)O[C@@H](Cl)[C@H:2]1[Cl:3]>>CC1=[CH:2]C(Cl)O[C:1](CCl)=C1.[ClH:3]
broken C1–H4, C2–Cl3; formed Cl3–H4
barrier 53.6 ± 0.8 kcal/mol

CC1=C[C@H:1](CCl)[O:2][C@@H:3](Cl)[C@H:4]1Cl>>CC(/C=[CH:1]/CCl)=[CH:4]/Cl.Cl[CH:3]=[O:2]
broken C1–O2, C3–C4
barrier 55.3 ± 0.8 kcal/mol

CC1=C[C@H:1]([CH2:2][Cl:3])O[C@@H](Cl)[C@H]1Cl>>CC1=C[C:1](=[CH2:2])O[C@@H](Cl)[C@H]1Cl.[ClH:3]
broken C1–H4, C2–Cl3; formed Cl3–H4
barrier 67.2 ± 0.8 kcal/mol

CO[C:2](=O)[CH:1](/C=C(/C)[O-])[NH2:3]>>CO[C:2]([O-])(/[CH:1]=C/C(C)=O)[NH2:3]
broken C1–N3; formed C2–N3
barrier 29.1 ± 0.7 kcal/mol

CO[C:2](=O)[CH:1](N)/C=C(/C)[O-]>>CC(=O)/C=[CH:1]\N.CO[C-:2]=O
broken C1–C2
barrier 35.1 ± 0.7 kcal/mol

C/C(=C/C(C(=O)[O:1][CH3:2])[NH2:4])[O-:3]>>C/C(=C/C(C(=O)[O-:1])[NH:4][CH3:2])[OH:3]
broken O1–C2, N4–H5; formed C2–N4, O3–H5
barrier 54.5 ± 0.7 kcal/mol

COC(=O)[CH:1](/C=C(/C)[O-:2])[NH2:3]>>CO/C([O-])=[C:1](\C=C(\C)[OH:2])[NH2:3]
broken C1–H4, N3–H5; formed O2–H5, H4–N3
barrier 59.2 ± 0.7 kcal/mol